Substituent effects on [R]C=C=C with hydrogen chloride (addition), calculated (electronic energies, gas phase; relative to separate molecules; lowest routes found; machine-learned potential)

R = methylthio: C=C=CSC.Cl → C=C(Cl)CSC

| R | barrier (kcal/mol) | reaction energy (kcal/mol) |
|---|---|---|
| phenyl | 42.3 ± 0.7 | -27.9 ± 0.7 |
| difluoromethyl | 42.0 ± 0.5 | -31.5 ± 0.5 |
| dimethylphosphino | 42.0 ± 0.5 | -28.4 ± 0.5 |
| chloro | 44.9 ± 0.3 | -32.2 ± 0.3 |
| trifluoromethyl | 43.5 ± 0.6 | -31.3 ± 0.6 |
| acetamido | 43.4 ± 0.6 | -29.5 ± 0.6 |
| fluoro | 46.6 ± 0.3 | -34.0 ± 0.3 |
| silyl | 38.5 ± 0.3 | -27.6 ± 0.4 |
| carboxy | 42.8 ± 0.5 | -27.9 ± 0.5 |
| methyl | 39.7 ± 0.4 | -30.6 ± 0.4 |
| chloromethyl | 40.2 ± 0.4 | -31.3 ± 0.4 |
| cyclobutyl | 39.8 ± 0.6 | -30.6 ± 0.6 |
| acetyl | 41.2 ± 0.5 | -25.8 ± 0.5 |
| tert-butyl | 38.4 ± 0.6 | -29.1 ± 0.6 |
| propargyl | 39.5 ± 0.5 | -31.7 ± 0.5 |
| mercapto | 42.0 ± 0.4 | -30.2 ± 0.3 |
| 4-pyridyl | 43.0 ± 0.7 | -27.1 ± 0.7 |
| 4-(trifluoromethyl)phenyl | 43.0 ± 1.0 | -27.5 ± 1.0 |
| trimethylsilyl | 35.1 ± 0.6 | -27.5 ± 0.6 |
| methylthio | 42.3 ± 0.4 | -28.9 ± 0.4 |